Calculated reactions (gas phase, no zero-point energy; relative to separate molecules; closed-shell steps only)

Reactions of CN1CC=NC2=NNC21

| product | barrier (kcal/mol) |
|---|---|
| CN1C=C(N=N)N=CC1 | 14 ± 1 |
| C=CN=C=NN/C=N\C | 53 ± 1 |
| CN1C=CN=C2NNC21 | 61 ± 1 |

Reactions of C=C=C=C(F)C1C=CO1

| product | barrier (kcal/mol) |
|---|---|
| C=C=C=C(F)/C=C/C=O | 20 ± 1 |
| F[C@]12C#CC[C@@H]3O[C@H]1[C@@H]32 | 49 ± 1 |
| CC#C/C(F)=C1\C=CO1 | 61 ± 1 |
| F/C1=C\O/C=C\CC#C1 | 67 ± 1 |

Reactions of CO/C(C)=N\SC(C)N

| product | barrier (kcal/mol) |
|---|---|
| CC1=NSC(C)N1.CO | 47 ± 1 |

Reactions of C/C=C(\SC(C)=O)C(C)C

| product | barrier (kcal/mol) |
|---|---|
| CC(=O)C(C)C(=S)C(C)C | 48 ± 1 |
| C/C=C(\OC(C)=S)C(C)C | 52 ± 1 |
| C=CC(=S)C(C)C.CC=O | 56 ± 1 |

Reactions of C=C[C@]1(F)ON=CC[C@@H]1NO

| product | barrier (kcal/mol) |
|---|---|
| C=C[C@]1(F)ON=CC[C@@H]1[NH2+][O-] | 48 ± 1 |
| O=N[C@@H]1CC=C(F)[C@@H](NO)C1 | 49 ± 1 |
| C=CC1(F)ON=CCC1=N.O | 64 ± 1 |

Reactions of CCC/C=C1\CC(S)CC1=O

| product | barrier (kcal/mol) |
|---|---|
| C=C(CCCC)C(=O)CC=S | 53 ± 1 |
| CCC/C=C(\C)C(=O)CC=S | 78 ± 1 |
| CCC/C=C(\CC=S)C(C)=O | 78 ± 1 |
| CCC/C=C1\CC(C)SC1=O | 82 ± 1 |
| CCC[C@H]1S[C@@H]2CC(=O)[C@@H]1C2 | 104 ± 1 |

Reactions of CC(=O)C(=O)C1=CNO1

| product | barrier (kcal/mol) |
|---|---|
| CC(=O)C(=O)C(=O)C=N | 21 ± 2 |
| CC(=O)C(=O)C1[C]NO1 | 69 ± 1 |

Reactions of C[C@]1(O)CC(O)=N[C@@H](O)C1

| product | barrier (kcal/mol) |
|---|---|
| C[C@]1(O)CC(=O)N[C@@H](O)C1 | 38 ± 1 |
| CC(O)(CC=O)CC(=N)O | 45 ± 1 |
| C[C@@]12C[C@H](O)N[C@@](O)(C1)O2 | 66 ± 1 |
| C=C1CC(O)=NC(O)C1.O | 70 ± 1 |
| CC1(O)C=CN=C(O)C1.O | 73 ± 1 |
| CC(C)(O)CC(O)N=C=O | 89 ± 1 |

Reactions of C#CCCN=N.C1=NC2ON2S1

| product | barrier (kcal/mol) |
|---|---|
| N=NCCC(=O)C1C=NC=NS1 | 41 ± 1 |

Reactions of CS/C(C)=C(\N)C(C)[SiH3]

| product | barrier (kcal/mol) |
|---|---|
| C.CC(=S)C(=N)C(C)[SiH3] | 62 ± 2 |
| CS[C@H](C)C(=N)[C@H](C)[SiH3] | 74 ± 1 |
| C.C=C(SC)/C(N)=C/[SiH3] | 78 ± 2 |
| C=C=C(N)C(C)[SiH3].CS | 85 ± 1 |
| CC/C(N)=C(\C[SiH3])SC | 87 ± 1 |

Reactions of CCCSC1(P)CS1

| product | barrier (kcal/mol) |
|---|---|
| CCCSC(=P)CS | 37 ± 1 |
| CCC/[S+]=C(\P)C[S-] | 43 ± 2 |
| CCCSC(P)C=S | 47 ± 1 |
| CCCS.P=C1CS1 | 59 ± 1 |

Reactions of CC1BS1.CN1CC[SiH2]1

| product | barrier (kcal/mol) |
|---|---|
| CC1[BH-]2CCN(C)[SiH2][S+]21 | 9 ± 1 |